Computed reactions, easiest found (electronic energies, gas phase; reactants and products apart; closed-shell steps only; from a machine-learned potential)

**CC(O)/C=C/P.O=C1SC1Br**
1. C[C@H](O)[C@H]1C(=O)[C@H](Br)S[C@@H]1P; Ea = 83 ± 3 kJ/mol, ΔE -201 ± 3 kJ/mol
2. C[C@H](O)/C=C/PS[C@@H](Br)C=O; Ea = 125 ± 3 kJ/mol, ΔE -159 ± 3 kJ/mol

**CC(C)CNC(C)C**
1. C.C=CCNC(C)C; Ea = 403 ± 9 kJ/mol, ΔE 95 ± 2 kJ/mol  (loss of methane)
2. C=NC(C)C.CCC; Ea = 440 ± 2 kJ/mol, ΔE 79 ± 2 kJ/mol
3. CCCNCC(C)C; Ea = 498 ± 3 kJ/mol, ΔE 10 ± 2 kJ/mol

**CC(O)/C(=C\O)CP**
1. C/C=C(\C=O)CP.O; Ea = 154 ± 2 kJ/mol, ΔE 21 ± 2 kJ/mol  (loss of water)
2. CC=O.O/C=C/CP; Ea = 373 ± 2 kJ/mol, ΔE 77 ± 2 kJ/mol  (loss of acetaldehyde)

**C=C(F)C(=S)C1=NOO1.NCCCNO**
1. C=C(F)C(SNCCCNO)C1=NOO1; Ea = 152 ± 4 kJ/mol, ΔE -31 ± 4 kJ/mol  (addition)
2. NCC(CNO)C/C(F)=C(\S)C1=NOO1; Ea = 196 ± 4 kJ/mol, ΔE -89 ± 4 kJ/mol  (addition)

**CC(C#N)N(C)O**
1. CC=C=N.CN=O; Ea = 236 ± 2 kJ/mol, ΔE 201 ± 2 kJ/mol
2. C/N=C(/C)C#N.O; Ea = 246 ± 2 kJ/mol, ΔE -105 ± 2 kJ/mol  (loss of water)
3. C/N=C(\C)C#N.O; Ea = 254 ± 2 kJ/mol, ΔE -90 ± 2 kJ/mol  (loss of water)
4. C=NC(C)C#N.O; Ea = 255 ± 2 kJ/mol, ΔE -89 ± 2 kJ/mol  (loss of water)
5. C=NO.CC=C=N; Ea = 266 ± 2 kJ/mol, ΔE 147 ± 2 kJ/mol
6. CC(O)N(C)C#N; Ea = 363 ± 2 kJ/mol, ΔE -128 ± 2 kJ/mol
7. CN(C)C(O)C#N; Ea = 381 ± 3 kJ/mol, ΔE -102 ± 2 kJ/mol

**CN1CCB2CC2C1**
1. CN1CC=CBCC1; Ea = 147 ± 2 kJ/mol, ΔE -76 ± 2 kJ/mol
2. CN1CCB=CCC1; Ea = 178 ± 2 kJ/mol, ΔE 22 ± 2 kJ/mol
3. C=C1BCCN(C)C1; Ea = 216 ± 2 kJ/mol, ΔE -86 ± 2 kJ/mol
4. C[NH+]1CC[B-]2=C(C2)C1; Ea = 270 ± 2 kJ/mol, ΔE 195 ± 2 kJ/mol  (hydrogen shift)

**C=C(C)C1=C=CC=CC1**
1. C=C(C)c1ccccc1; Ea = 156 ± 2 kJ/mol, ΔE -304 ± 2 kJ/mol
2. C[C@]12C[C@@H]3C=CC1=C2C3; Ea = 184 ± 2 kJ/mol, ΔE 27 ± 2 kJ/mol

**C=C(C)CSS**
1. CC1(C)CS1=S; Ea = 94 ± 2 kJ/mol, ΔE 40 ± 2 kJ/mol
2. C=C(C)C=S.S; Ea = 308 ± 2 kJ/mol, ΔE 85 ± 2 kJ/mol  (loss of hydrogen sulfide)

**COCN1CCC2CC=C21**
1. C=CC1=CCCN1COC; Ea = 117 ± 3 kJ/mol, ΔE -82 ± 3 kJ/mol  (ring opening)
2. C.O=CN1CCC2CC=C21; Ea = 369 ± 9 kJ/mol, ΔE -65 ± 3 kJ/mol  (loss of methane)

**C/C=C\OPO.Nc1conn1**
1. CC[C@H](OPO)[C@@H]1ON=NC1=N; Ea = 142 ± 4 kJ/mol, ΔE -56 ± 4 kJ/mol  (addition)

**COC(C)(C=C=O)CO**
1. C/C(=C\C=O)CO.C=O; Ea = 208 ± 2 kJ/mol, ΔE 52 ± 2 kJ/mol  (loss of formaldehyde)
2. COC1(C)COC(=O)C1; Ea = 209 ± 2 kJ/mol, ΔE -123 ± 2 kJ/mol
3. CO[C@]1(C)[C@@H](O)[C@@H]1C=O; Ea = 259 ± 2 kJ/mol, ΔE 38 ± 2 kJ/mol
4. COC1(CO)CC(=O)C1; Ea = 339 ± 2 kJ/mol, ΔE 1 ± 2 kJ/mol

**C#CON(CN)C(C)C=S**
1. C/C(C=S)=N\CN.C=C=O; Ea = 65 ± 3 kJ/mol, ΔE -263 ± 3 kJ/mol  (loss of ketene)
2. C=C=O.CC(C=S)/N=C\N; Ea = 74 ± 3 kJ/mol, ΔE -291 ± 3 kJ/mol  (loss of ketene)